Loss of methanethiol: 7 computed examples (gas phase, electronic energies; products apart; closed-shell steps only)

(barrier, reaction energy; kcal/mol)
- CCC(C)(C)C(S)SC → CCC(C)(C)C=S.CS: 41 ± 1, 20 ± 1
- C=C(C)N(O)SC → C=C(C)N=O.CS: 53 ± 1, 14 ± 1
- O/C=C(\CCS)C(O)Cl → C=C(C=O)C(O)Cl.CS: 64 ± 1, 15 ± 1
- C#C[C@](C=O)(SC)[C@@H](N)CO → C#CC(=C=O)C(N)CO.CS: 66 ± 2, 18 ± 1
- CSCC1CNCCC1=O → C=C1CNCCC1=O.CS: 68 ± 1, 24 ± 1
- CC(C)CC(C)CS → C/C=C\C(C)C.CS: 90 ± 2, 24 ± 1
- CC(C)(O)CCC(N)(F)CS → CC(C)(O)CCC(=N)F.CS: 97 ± 1, 20 ± 1